Calculated barriers (gas phase, electronic energies; closed-shell steps only)

reaction, barrier (kcal/mol)
NC/C(=C/F)CC1(F)CC1 >> C/C=C(/F)C/C(=C\F)CN  71.5 ± 2.1
NC/C(=C/F)CC1(F)CC1 >> C=CC(F)C/C(=C\F)CN  71.7 ± 0.7
NC/C(=C/F)CC1(F)CC1 >> CC/C(F)=C/C(=C\F)CN  75.1 ± 2.1
NC/C(=C/F)CC1(F)CC1 >> F.NC/C(=C/F)CC1=CC1  78.2 ± 0.7
NC/C(=C/F)CC1(F)CC1 >> C=N.F/C=C/CC1(F)CC1  79.9 ± 2.1
NC/C(=C/F)CC1(F)CC1 >> C=N.F/C=C\CC1(F)CC1  102.5 ± 0.7
CCOC(C)(CC)CCCl >> CC/C(C)=C\CCl.CCO  65.0 ± 0.7
CCOC(C)(CC)CCCl >> C=C(CC)CCCl.CCO  66.7 ± 0.7
CCOC(C)(CC)CCCl >> C/C=C(\C)CCCl.CCO  66.8 ± 0.7
CCOC(C)(CC)CCCl >> C=C.CCC(C)(O)CCCl  69.6 ± 0.7
CCOC(C)(CC)CCCl >> CCCCC(C)(O)CCCl  107.1 ± 2.1